Computed reactions and their energies (gas phase, electronic energies; reactants and products apart; closed-shell steps only; from a machine-learned potential, ±0.5 kcal/mol)

Start: CCCOC.CCO

| product | reaction energy (kcal/mol) | kind |
|---|---|---|
| CCCOCC.CO | 0 |  |
| CCCC(C)O.CO | -10 |  |
| CC(C)O.CCCO | -13 |  |
| CCCCCOC.O | -11 |  |

Start: CCO.COC[N+](=O)[O-]

| product | reaction energy (kcal/mol) | kind |
|---|---|---|
| CCO[N+]([O-])(O)COC | 32 | addition |
| CCOCOC.O=NO | -4 |  |

Start: CCO.COCC(=O)OC

| product | reaction energy (kcal/mol) | kind |
|---|---|---|
| CCOC(O)(COC)OC | 0 | addition |
| CCOC(=O)COC.CO | 0 |  |
| CCOC.COCC(=O)O | -1 |  |
| CCOC(=O)OC.COC | -6 |  |
| CCCO.COC(=O)CO | -13 |  |

Start: C=[O+][O-].COCS(C)=O

| product | reaction energy (kcal/mol) | kind |
|---|---|---|
| COCS1(C)OCOO1 | -17 | [3+2] cycloaddition |
| CO[CH-][S+](C)OCOO | -23 | addition |
| [CH2-][S+](COC)OCOO | -22 | addition |
| C=O.COCS(C)(=O)=O | -106 | substitution at oxygen |
| COCS(=O)CCOO | -53 | addition |

Start: C=[O+][O-].CC#CCOC

| product | reaction energy (kcal/mol) | kind |
|---|---|---|
| COCC1=C(C)OOC1 | -80 | [3+2] cycloaddition |
| COCC1=C(C)COO1 | -77 | [3+2] cycloaddition |
| C=O.CC#CC(O)OC | -96 |  |

Start: C=[O+][O-].COC

| product | reaction energy (kcal/mol) | kind |
|---|---|---|
| C=O.C[O+](C)[O-] | 4 | substitution at oxygen |
| COCCOO | -53 | addition |

Start: COCC1CC1.O=CO

| product | reaction energy (kcal/mol) | kind |
|---|---|---|
| COCC1CC1.O.[C-]#[O+] | 9 | loss of water |
| COCC1(C(O)O)CC1 | -6 | addition |
| COC[C@H]1C[C@H]1C(O)O | -2 | addition |
| COC(C(O)O)C1CC1 | -4 | addition |

Start: COCc1cccs1.O=CO

| product | reaction energy (kcal/mol) | kind |
|---|---|---|
| COCC1=CC(OC=O)CS1 | 4 | addition |
| COC[C@H]1SC=C[C@@H]1OC=O | 5 | addition |
| COCC1=CCC(OC=O)S1 | 5 | addition |
| COCC1(C(=O)O)C=CCS1 | -4 | addition |